Lowest calculated barriers found (gas phase, no zero-point energy; products apart; closed-shell steps only; from a machine-learned potential)

Start: C[C@@H]1[C@@H]2C[C@H]1[C@](C)(F)C[C@H]2O
- C=C1C[C@@H](O)[C@H]2C[C@@H]1[C@@H]2C.F: activation energy 2.48 ± 0.03 eV, ΔE 0.78 ± 0.03 eV  (loss of hydrogen fluoride)
- C[C@H]1[C@H](C(C)(C)F)C[C@@H]1C=O: activation energy 3.75 ± 0.03 eV, ΔE 0.17 ± 0.03 eV
- C[C@@H]1CC[C@H]1[C@](C)(F)CC=O: activation energy 3.80 ± 0.03 eV, ΔE 0.33 ± 0.03 eV
- C[C@@H]1[C@H]2C[C@@](C)(F)[C@@H]1C[C@@H]2O: activation energy 3.81 ± 0.03 eV, ΔE -0.61 ± 0.03 eV
- C.C[C@@H]1[C@@H]2C[C@H]1C(F)=C[C@H]2O: activation energy 4.90 ± 0.03 eV, ΔE 1.09 ± 0.03 eV  (loss of methane)

* * *

Start: C[C@@H](N)[C@@](C)(F)C(=O)F
- C[C@H]1NC(=O)[C@]1(C)F.F: activation energy 1.70 ± 0.03 eV, ΔE 0.63 ± 0.03 eV  (loss of hydrogen fluoride)
- C/C(F)=C(\O)F.CC=N: activation energy 2.13 ± 0.03 eV, ΔE 2.08 ± 0.03 eV
- C[C@H]1N[C@@](O)(F)[C@]1(C)F: activation energy 2.38 ± 0.03 eV, ΔE 0.70 ± 0.03 eV
- C/C(F)=C(\O)F.C=CN: activation energy 2.49 ± 0.03 eV, ΔE 2.21 ± 0.03 eV
- C=C(C(=O)F)C(C)N.F: activation energy 2.70 ± 0.03 eV, ΔE 0.54 ± 0.03 eV  (loss of hydrogen fluoride)
- C=CC(C)(F)C(=O)F.N: activation energy 3.10 ± 0.03 eV, ΔE 0.84 ± 0.03 eV  (loss of ammonia)
- CC(N)C(C)(F)F.[C-]#[O+]: activation energy 3.83 ± 0.03 eV, ΔE 0.25 ± 0.03 eV  (loss of carbon monoxide)

* * *

Start: C=C(N)CC(C)(O)ON
- C=C(N)CC(C)=O.NO: activation energy 1.98 ± 0.03 eV, ΔE 0.49 ± 0.03 eV
- C[C@@]1(N)C[C@@](C)(O)ON1: activation energy 2.34 ± 0.03 eV, ΔE -0.73 ± 0.03 eV
- C=C(N)CC(C)(O)[NH2+][O-]: activation energy 2.66 ± 0.09 eV, ΔE 0.40 ± 0.03 eV  ([1,2] shift of a group)
- C=C(N)CC(=C)ON.O: activation energy 3.44 ± 0.03 eV, ΔE 0.92 ± 0.03 eV  (loss of water)
- C=C(C)N.CC(=O)ON: activation energy 3.47 ± 0.03 eV, ΔE 0.03 ± 0.03 eV
- C.C=C(N)CC(=O)ON: activation energy 3.49 ± 0.03 eV, ΔE -0.07 ± 0.03 eV  (loss of methane)

* * *

Start: S=C1CC=CS[SiH2]N1
- SC1=N[SiH2]SC=CC1: activation energy 1.50 ± 0.03 eV, ΔE 0.34 ± 0.02 eV  ([1,3] hydrogen shift)
- S=CC1CC(=S)N[SiH2]1: activation energy 1.64 ± 0.02 eV, ΔE 0.62 ± 0.02 eV  ([1,3] shift of a group)
- [S-]C1=N[SiH2][S+]=CCC1: activation energy 2.62 ± 0.02 eV, ΔE 2.20 ± 0.03 eV  (hydrogen shift)
- C=CCS[SiH2]N=C=S: activation energy 2.68 ± 0.02 eV, ΔE 0.03 ± 0.02 eV
- [S-]C1CC=CS[SiH]=[NH+]1: activation energy 2.90 ± 0.02 eV, ΔE 2.58 ± 0.03 eV  (hydrogen shift)
- C=CCC(=S)N[SiH]=S: activation energy 3.03 ± 0.04 eV, ΔE 0.32 ± 0.02 eV